Calculated reaction path (gas phase, no zero-point energy; from a machine-learned potential, ±0.6 kcal/mol)

NCS[C@@H]1C[C@H]1Cl → C=N.S[C@@H]1C[C@H]1Cl

15
reactant, positions in Å
N 0.33 1.83 1.35
C 0.75 1.92 -0.02
S -0.19 0.96 -1.26
C 0.19 -0.67 -0.69
C -0.76 -1.79 -1.04
C -0.67 -1.31 0.37
Cl 0.10 -2.31 1.58
H 0.47 0.89 1.71
H -0.65 2.05 1.45
H 1.79 1.63 -0.10
H 0.66 2.95 -0.37
H 1.24 -0.93 -0.66
H -0.31 -2.75 -1.26
H -1.65 -1.55 -1.59
H -1.49 -0.74 0.77

15
transition state, 48 kcal/mol above the reactant
N 0.61 1.28 1.26
C 1.48 1.90 0.55
S -0.53 1.18 -1.50
C -0.18 -0.47 -0.91
C -1.14 -1.62 -1.10
C -0.92 -1.04 0.26
Cl -0.05 -1.96 1.50
H 0.84 0.49 1.86
H -0.35 1.38 0.91
H 2.53 1.68 0.69
H 1.13 2.64 -0.15
H 0.86 -0.79 -0.96
H -0.71 -2.59 -1.30
H -2.09 -1.41 -1.56
H -1.72 -0.46 0.70

15
product, 19 kcal/mol relative to the reactant
N 1.06 1.57 0.93
C 2.28 1.91 0.87
S -1.33 0.96 -1.54
C -0.63 -0.55 -0.92
C -1.51 -1.77 -0.86
C -1.10 -1.08 0.40
Cl 0.08 -1.87 1.44
H 0.96 0.71 1.47
H -0.63 1.77 -0.73
H 3.09 1.36 1.33
H 2.54 2.81 0.31
H 0.41 -0.72 -1.16
H -1.05 -2.72 -1.09
H -2.54 -1.66 -1.16
H -1.82 -0.51 0.95

Changing bonds at start, saddle and product (Å; atoms numbered as listed): N1–H9 1.01, 1.03, 2.37; C2–S3 1.83, 2.96, 4.44; S3–H9 2.97, 2.42, 1.34


C/N=C\Cc1ccc(Cl)cc1 → C/N=C\[C@H]1[C@@H]2C=CC(Cl)=C[C@@H]21

21
reactant, positions in Å
C 0.09 0.13 1.63
C -0.38 -1.28 1.90
N 0.18 -2.37 1.58
C 1.43 -2.35 0.84
C -0.23 0.64 0.23
C 0.05 1.97 -0.08
C -0.20 2.48 -1.34
C -0.74 1.65 -2.31
Cl -1.06 2.28 -3.89
C -1.04 0.33 -2.03
C -0.77 -0.17 -0.76
H -0.37 0.79 2.36
H 1.17 0.20 1.79
H -1.33 -1.37 2.43
H 1.80 -1.36 0.57
H 1.29 -2.93 -0.07
H 2.19 -2.87 1.43
H 0.47 2.61 0.68
H 0.02 3.51 -1.57
H -1.46 -0.30 -2.79
H -1.00 -1.21 -0.54

21
transition state, 80 kcal/mol above the reactant
C -0.41 0.18 1.72
C -0.40 -1.14 2.27
N 0.18 -2.24 1.91
C 1.19 -2.22 0.88
C -0.18 0.54 0.30
C -0.02 1.95 -0.06
C -0.11 2.39 -1.35
C -0.42 1.48 -2.38
Cl -0.51 2.04 -4.01
C -0.70 0.14 -2.09
C -0.63 -0.32 -0.79
H -0.54 1.00 2.41
H 0.90 0.24 0.58
H -1.00 -1.22 3.18
H 1.85 -1.34 0.96
H 0.78 -2.22 -0.13
H 1.81 -3.11 0.99
H 0.24 2.65 0.72
H 0.05 3.43 -1.59
H -1.02 -0.52 -2.88
H -0.95 -1.32 -0.57

21
product, 38 kcal/mol relative to the reactant
C -0.62 0.03 0.73
C -0.66 -0.93 1.87
N 0.05 -1.92 2.22
C 1.21 -2.38 1.46
C 0.66 0.55 0.10
C 0.72 1.95 -0.32
C -0.11 2.45 -1.25
C -1.00 1.57 -1.99
Cl -1.93 2.30 -3.26
C -1.03 0.25 -1.80
C -0.28 -0.37 -0.69
H -1.40 0.78 0.79
H 1.58 0.12 0.48
H -1.48 -0.71 2.55
H 2.09 -2.27 2.10
H 1.40 -1.89 0.51
H 1.08 -3.45 1.28
H 1.47 2.58 0.13
H -0.07 3.49 -1.53
H -1.60 -0.39 -2.47
H 0.01 -1.40 -0.84

Bond lengths, start to saddle to product (Å; atoms in order): C1–H13 1.09, 1.74, 2.21; C1–C11 2.55, 2.57, 1.51; C5–H13 2.13, 1.16, 1.08